Loss of ammonia, calculated (gas phase, electronic energies; products apart; closed-shell steps only; from a machine-learned potential, ±0.6 kcal/mol)

barrier, reaction energy in kcal/mol
- CC1=CCCC[C@H]1[C@H](C)N → C=CC1CCCC=C1C.N: 74.5, 15.5
- C/C(CNN)=N\C=O → C/C(C=N)=N\C=O.N: 61.6, -11.7
- C=C(C)C(N)(O)C(=O)F → C=C(C)C(=O)C(=O)F.N: 37.4, 10.4
- C/N=C(/CN)CS → C=NC(=C)CS.N: 77.7, 14.9
- CC(C)(C)CC(C)(N)N → C/C(N)=C\C(C)(C)C.N: 70.5, 13.6
- NC(P)C1=CNC1 → N.P/C=C1/C=NC1: 70.5, 5.4